Calculated relative energies of isomers, kJ/mol (electronic energies, gas phase; best shapes found; ±3 kJ/mol)

| isomer | energy |
|---|---|
| C/C=C(/C=N)C(C)CC | 0 |
| CC[C@@H]1C[C@@]1(C=N)CC | 28 |
| CC[C@@H](C)C1=CN[C@@H]1C | 74 |

| isomer | energy |
|---|---|
| O=C1NC(CF)CC1=S | 0 |
| OC1=NC(CF)C=C1S | 31 |
| OC1=NC(CF)CC1=S | 33 |
| OC1=C(S)CC(CF)=N1 | 65 |
| C=C(S)/C(O)=N\C=C/F | 138 |
| C/C(CF)=N\C(O)=C=S | 190 |